Computed activation energies (gas phase, electronic energies; closed-shell steps only; ±0.6 kcal/mol)

NC[C@@H]1CN(N)C[C@H]1N
- N.NCC1C=CN(N)C1: barrier 69.7 kcal/mol  (loss of ammonia)
- C=C1CN(N)CC1N.N: barrier 72.1 kcal/mol  (loss of ammonia)
- NC[C@@H]1[CH-]N([NH3+])C[C@H]1N: barrier 84.4 kcal/mol  ([1,3] hydrogen shift)
- N=CCN(N)CCCN: barrier 100.1 kcal/mol